Calculated reaction energies (gas phase, no zero-point energy; products apart; ±0.02 eV)

{
  "reactant": "C=C=C(N=C)C(C)O",
  "reactions_ev": [
    {
      "product": "C#C/C(=N\\C)C(C)O",
      "reaction_energy": -0.2,
      "type": "[1,5] hydrogen shift"
    },
    {
      "product": "C#N.CC#CC(C)O",
      "reaction_energy": 0.1,
      "type": "loss of hydrogen cyanide"
    },
    {
      "product": "C=NC#CC.CC=O",
      "reaction_energy": 0.73,
      "type": "loss of acetaldehyde"
    },
    {
      "product": "C=C=C=NC.CC=O",
      "reaction_energy": 0.98,
      "type": "loss of acetaldehyde"
    },
    {
      "product": "C=C=C=NC.C=CO",
      "reaction_energy": 1.38
    },
    {
      "product": "CC(O)C1=NCC=C1",
      "reaction_energy": -1.82
    },
    {
      "product": "C=C=C(C=C)N=C.O",
      "reaction_energy": 0.58,
      "type": "loss of water"
    },
    {
      "product": "C.C=C=C(C=O)N=C",
      "reaction_energy": 0.53,
      "type": "loss of methane"
    }
  ]
}